Easiest calculated reactions found for N#C/C=C/C1CC1, by partner (gas phase, electronic energies; relative to separate molecules; closed-shell steps only; ±3 kJ/mol)

| partner | products | barrier (kJ/mol) | reaction energy (kJ/mol) |
|---|---|---|---|
| cyclopentadiene | N#C[C@H]1[C@H](C2CC2)[C@@H]2C=C[C@H]1C2 | 83 | -111 |
| formic acid | N=C(/C=C/C1CC1)OC=O | 102 | 2 |
| isoprene | CC1=CC[C@H](C2CC2)[C@@H](C#N)C1 | 105 | -176 |
| hydrogen chloride | N=C(Cl)/C=C/C1CC1 | 148 | -8 |
| hydroxylamine | N#CCC(NO)C1CC1 | 166 | -85 |
| vinyl alcohol | C[C@H](O)[C@H](C#N)C=C1CC1 | 169 | -46 |
| hydrazine | N=C=CC(NN)C1CC1 | 184 | 39 |